Calculated reaction energies (gas phase, electronic energies; reactants and products apart; closed-shell steps only; machine-learned potential, ±0.03 eV)

reaction, reaction energy (eV)
CCC/C=C(/C)N(C=S)CC >> C=C.CCC/C=C(C)\N=C\S  1.43
CCC/C=C(/C)N(C=S)CC >> C=C1C(CCC)SCN1CC  0.08
CCC/C=C(/C)N(C=S)CC >> CCCC1=[S+][CH-]N(CC)C1C  1.64
C/C=C(\C)[C@@](C)(O)[C@H](N)P >> CC/C(C)=C(/C)O.NC=P  0.54
C/C=C(\C)[C@@](C)(O)[C@H](N)P >> C=C(/C(C)=C/C)C(N)P.O  0.56
C/C=C(\C)[C@@](C)(O)[C@H](N)P >> CC[C@@]1(C)O[C@@]1(C)[C@H](N)P  0.40
C/C=C(\C)[C@@](C)(O)[C@H](N)P >> C[C@@H]1[C@@H](C)P[C@@H](N)[C@]1(C)O  -0.96
C/C=C(\C)[C@@](C)(O)[C@H](N)P >> C/C=C\C.CC(=O)C(N)P  0.44
C=C=CC(=[NH2+])OC(C)=O >> C=C1C=C(N)OC(C)=[O+]1  0.22
C=C=CC(=[NH2+])OC(C)=O >> C=C=C=C(N)OC(C)=[OH+]  1.74
C=C=CC(=[NH2+])OC(C)=O >> C#C/C=C(\[NH3+])OC(C)=O  0.98
C=C=CC(=[NH2+])OC(C)=O >> C/C=[O+]/CC#CC(N)=O  1.69
C=C=CC(=[NH2+])OC(C)=O >> C=C1CC(=N)OC(C)=[O+]1  0.37
C=C=CC(=[NH2+])OC(C)=O >> C=C=CC(=[NH2+])OC(=C)O  1.02
O=C=C=C(O)O.O=CC1(F)CC1 >> O=C=C(C(=O)O)C(O)C1(F)CC1  -1.96